Easiest reactions found, calculated (gas phase, no zero-point energy; products apart; from a machine-learned potential, ±0.8 kcal/mol)

COC(=S)/C(=C(\C)N)C(N)O

| product | barrier (kcal/mol) | reaction energy (kcal/mol) |
|---|---|---|
| CO/C([S-])=C(\C(C)=N)C([NH3+])O | 15.9 | 12.8 |
| COC(=S)/C(=C/N)C(C)=N.O | 30.1 | 6.0 |
| COC(S)=C=C(C)N.NC=O | 54.3 | 35.8 |